Calculated reactions, lowest barriers found (gas phase, electronic energies; products apart, ions in contact; closed-shell steps only; from a machine-learned potential)

Reactions of C[C@H](CN)[C@H]1CC1(Cl)Cl

| product | barrier (kcal/mol) | reaction energy (kcal/mol) |
|---|---|---|
| C=C(Cl)[C@@H](Cl)[C@H](C)CN | 55.5 ± 2.1 | -11.7 ± 0.6 |
| CC(=C(Cl)Cl)C(C)CN | 69.5 ± 2.1 | -9.4 ± 0.6 |
| C[C@H](CN)[C@H]1C=C1Cl.Cl | 73.5 ± 0.6 | 41.2 ± 0.6 |

Reactions of CNC1=C(C)OC(=O)C1CN

| product | barrier (kcal/mol) | reaction energy (kcal/mol) |
|---|---|---|
| C=N.CNc1cc(O)oc1C | 43.8 ± 0.8 | 38.3 ± 0.8 |
| CN/C(C(C)=O)=C(/C=O)CN | 60.1 ± 0.8 | 14.2 ± 0.8 |
| CNC(C(C)=O)C(=C=O)CN | 65.1 ± 0.8 | 26.1 ± 0.8 |

Reactions of CC(C)=C=NC(C)(O)C(C)C

| product | barrier (kcal/mol) | reaction energy (kcal/mol) |
|---|---|---|
| CC(=O)C(C)C.CC(C)C#N | 22.1 ± 0.8 | -15.5 ± 0.8 |
| CC(C)=C(C)O.CC(C)C#N | 37.0 ± 0.8 | -4.7 ± 0.8 |
| C=C(O)C(C)C.CC(C)C#N | 39.8 ± 0.8 | -4.4 ± 0.8 |
| C[C@H]1C[C@H]2N(C2(C)C)[C@]1(C)O | 65.1 ± 0.8 | -5.9 ± 0.8 |

Reactions of CC(=O)OC1(N)[CH-]C1

| product | barrier (kcal/mol) | reaction energy (kcal/mol) |
|---|---|---|
| CC(=O)[O-].NC1=CC1 | 4.1 ± 0.6 | -27.8 ± 0.6 |
| C=C=O.NC1(O)[CH-]C1 | 69.8 ± 0.6 | 37.9 ± 0.6 |

Reactions of CCCN(CC=N)C(C)(C)C

| product | barrier (kcal/mol) | reaction energy (kcal/mol) |
|---|---|---|
| C=CN.CC/C=N/C(C)(C)C | 61.3 ± 0.8 | 8.6 ± 0.8 |
| C=CN.CC/C=N\C(C)(C)C | 63.2 ± 0.8 | 13.5 ± 0.8 |

Reactions of O=NC[C@H](F)[C@@]12CN1CCO2

| product | barrier (kcal/mol) | reaction energy (kcal/mol) |
|---|---|---|
| O/N=C\[C@H](F)[C@@]12CN1CCO2 | 64.8 ± 0.8 | -12.8 ± 0.8 |
| O=NCC(F)C(=O)CN1CC1 | 65.7 ± 2.2 | 2.1 ± 0.8 |
| O=NC/C(F)=C1/CNCCO1 | 74.0 ± 0.8 | -7.4 ± 0.8 |
| O=NCC(F)C1=CN1CCO | 81.4 ± 0.8 | 54.0 ± 0.8 |

Reactions of CC(C)/C(=N/C(O)Cl)ON

| product | barrier (kcal/mol) | reaction energy (kcal/mol) |
|---|---|---|
| CC(C)/C(=N/C=O)ON.Cl | 17.8 ± 0.7 | 2.5 ± 0.7 |
| CC(C)C#N.O=CCl.[NH3+][O-] | 41.7 ± 0.7 | 40.7 ± 0.7 |